Computed reactions, easiest found (gas phase, no zero-point energy; reactants and products apart; closed-shell steps only; machine-learned potential)

product, reaction energy, barrier (eV)

From C#CC(Cl)=C1CC1
C=C=C(Cl)C1=CC1	0.57 ± 0.02	2.58 ± 0.02  ([1,5] hydrogen shift)
ClC1=CC1=C1CC1	1.14 ± 0.02	3.17 ± 0.02


From CSC(C)(C)C(C)[SiH2]C=O
CSC(C)(C)C(C)[SiH3].[C-]#[O+]	-0.09 ± 0.03	2.13 ± 0.03  (loss of carbon monoxide)
CSC(C)(C)C(C)/[SiH]=C/O	1.12 ± 0.03	2.81 ± 0.03  ([1,3] hydrogen shift)
CS[C@]1(C)C[C@@H](O)[SiH2][C@H]1C	-0.43 ± 0.03	3.49 ± 0.03


From NCC(N)OCO/N=C\F
N=CCN.OCO/N=C\F	0.80 ± 0.03	1.93 ± 0.03
NCC(N)OCON[C]F	1.58 ± 0.03	3.20 ± 0.03  ([1,2] hydrogen shift)
F.[C-]#[N+]OCOC(N)CN	1.58 ± 0.03	3.31 ± 0.03  (loss of hydrogen fluoride)


From CO[C@H](O)[C@H]1CSN(C)C1
CN1CC(C=O)CS1.CO	0.77 ± 0.03	2.07 ± 0.03  (loss of methanol)
C.CN1CC(C(=O)O)CS1	-0.65 ± 0.03	4.03 ± 0.09  (loss of methane)


From C=C=NCC(=N)CN=C
C=C=NCC1C=NCN1	-0.46 ± 0.03	2.17 ± 0.03


From CSCN(O)CC(C)F
CS/C=N/CC(C)F.O	-1.24 ± 0.03	2.63 ± 0.03  (loss of water)
C/C=C/N(O)CSC.F	0.60 ± 0.03	2.87 ± 0.03  (loss of hydrogen fluoride)
C=CCN(O)CSC.F	0.83 ± 0.03	2.90 ± 0.03  (loss of hydrogen fluoride)


From C=C/C(F)=C\OCF
FCOC1CC=C1F	0.21 ± 0.02	2.15 ± 0.03  (ring closure (ring of 4))
C/C=C(/F)[CH-]/[O+]=C/F	2.03 ± 0.02	2.18 ± 0.02  ([1,6] hydrogen shift)
O=C/C(F)=C\CCF	-0.64 ± 0.02	2.64 ± 0.03  ([1,5] shift of a group)
C=CC#COCF.F	1.38 ± 0.02	3.49 ± 0.02  (loss of hydrogen fluoride)
C=C=C=COCF.F	1.37 ± 0.02	3.70 ± 0.02  (loss of hydrogen fluoride)


From CC=C=CNN1CCC1C
C/C=C/C=N.CC1=NCC1	-1.08 ± 0.03	1.75 ± 0.03
C/C=C\C=N.CC1CC=N1	-0.85 ± 0.03	1.98 ± 0.03


From C=C(N)NCCl.CCCC(=O)F
CCCC(O)(F)CC(=N)NCCl	-0.59 ± 0.04	0.54 ± 0.04  (addition)
C/C(N)=N/CCl.CC/C=C(\O)F	0.61 ± 0.04	1.15 ± 0.04


From O=C1CC=COC1=S
O=CC1CC(=O)C1=S	0.44 ± 0.03	2.59 ± 0.09  ([1,3] shift of a group)
Oc1cccoc1=S	-0.73 ± 0.02	2.69 ± 0.02  ([1,3] hydrogen shift)
O=C1[C@H]2C=CO[C@@H]1S2	0.33 ± 0.03	2.80 ± 0.02


From O/N=C1\C=C[SiH2]N=N1
N#N.ON=C=CC=[SiH2]	0.46 ± 0.02	1.03 ± 0.02  (retro-[4+2] cycloaddition)
O/N=c1\cc[siH][nH+][n-]1	0.38 ± 0.09	2.39 ± 0.02  ([1,2] hydrogen shift)


From Nc1c[pH]cc1ON=C=S
[S-]C1=NOc2c[pH]cc2[NH2+]1	0.61 ± 0.03	0.75 ± 0.03  (ring closure (ring of 6))
NC1=C(ON=C=S)C=PC1	0.00 ± 0.03	1.02 ± 0.03  ([1,5] hydrogen shift)